Computed reactions, easiest found (gas phase, electronic energies; relative to separate molecules; ±3 kJ/mol)

C=COC.Cl/C=C\CCl
→ CO[C@H](C)[C@H](Cl)/C=C/Cl: barrier 155 kJ/mol, reaction energy -97 kJ/mol  (addition)
→ CO[C@H](C)[C@@H](Cl)/C=C/Cl: barrier 163 kJ/mol, reaction energy -95 kJ/mol  (addition)
→ CO[C@H](C)[C@H](Cl)/C=C\Cl: barrier 172 kJ/mol, reaction energy -99 kJ/mol  (addition)
→ C=CO[C@H](CCl)[C@@H](C)Cl: barrier 345 kJ/mol, reaction energy -123 kJ/mol

* * *

C=COC.FC/C=C/CCl
→ CO[C@H](C)[C@H](/C=C\Cl)CF: barrier 154 kJ/mol, reaction energy -103 kJ/mol  (addition)
→ COCCC(/C=C/Cl)CF: barrier 161 kJ/mol, reaction energy -82 kJ/mol  (addition)
→ CO[C@H](C)[C@@H](/C=C\F)CCl: barrier 162 kJ/mol, reaction energy -97 kJ/mol  (addition)
→ COCCC(/C=C\F)CCl: barrier 164 kJ/mol, reaction energy -87 kJ/mol  (addition)
→ CO[C@H](C)[C@H](/C=C/Cl)CF: barrier 165 kJ/mol, reaction energy -95 kJ/mol  (addition)
→ CO[C@H](C)[C@@H](/C=C/F)CCl: barrier 169 kJ/mol, reaction energy -92 kJ/mol  (addition)
→ COCCC(/C=C/F)CCl: barrier 177 kJ/mol, reaction energy -91 kJ/mol  (addition)
→ COC(Cl)CC/C=C/CF: barrier 212 kJ/mol, reaction energy -111 kJ/mol
→ C=C[C@H](CCl)C[C@H](F)OC: barrier 231 kJ/mol, reaction energy -127 kJ/mol

* * *

C=COC.ClC/C=C/C1CO1
→ CO[C@H](C)[C@H](/C=C\Cl)[C@@H]1CO1: barrier 154 kJ/mol, reaction energy -90 kJ/mol  (addition)
→ COCCC(/C=C1/CO1)CCl: barrier 171 kJ/mol, reaction energy -60 kJ/mol  (addition)
→ COCC[C@H](/C=C/Cl)[C@H]1CO1: barrier 173 kJ/mol, reaction energy -79 kJ/mol  (addition)

* * *

C=COC.[SiH3]/C=C/CCl
→ CO[C@H](C)[C@@H]([SiH3])/C=C/Cl: barrier 152 kJ/mol, reaction energy -85 kJ/mol  (addition)
→ C=C[C@H]([SiH3])C[C@H](Cl)OC: barrier 156 kJ/mol, reaction energy -104 kJ/mol
→ COCCC(C=[SiH2])CCl: barrier 171 kJ/mol, reaction energy -8 kJ/mol  (addition)
→ COCCC([SiH3])/C=C/Cl: barrier 180 kJ/mol, reaction energy -74 kJ/mol  (addition)

* * *

C=COC.COC(=O)/C=C/CCl
→ COC(=O)[C@H](/C=C\Cl)[C@@H](C)OC: barrier 142 kJ/mol, reaction energy -88 kJ/mol  (addition)
→ COCCOC(=C=CCCl)OC: barrier 297 kJ/mol, reaction energy 135 kJ/mol  (addition)

* * *

C=COC.COC/C=C/CCl
→ CO/C=C\[C@H](CCl)[C@H](C)OC: barrier 151 kJ/mol, reaction energy -105 kJ/mol  (addition)
→ COC[C@H](/C=C\Cl)[C@H](C)OC: barrier 154 kJ/mol, reaction energy -101 kJ/mol  (addition)

* * *

C=COC.CS(=O)/C=C/CCl
→ COC1CC(CCl)[CH-][S+](C)O1: barrier 171 kJ/mol, reaction energy -8 kJ/mol  ([4+2] cycloaddition)
→ C=CC(C(CCl)OC)S(C)=O: barrier 215 kJ/mol, reaction energy -87 kJ/mol
→ C=C(OC)O[S+](C)[CH-]CCCl: barrier 334 kJ/mol, reaction energy 9 kJ/mol  (addition)

* * *

C=COC.ClC/C=C\c1ccccc1
→ CO[C@H]1C[C@H]2C=C[C@@H]1C=C2/C=C\CCl: barrier 166 kJ/mol, reaction energy 15 kJ/mol  ([4+2] cycloaddition)